Calculated relative energies of isomers, kJ/mol (electronic energies, gas phase; best shapes found; ±2 kJ/mol)

C[C@H]1C=N[Si@@H](C)C1 < C=N[SiH](C)/C=C/C < CC1CN=[Si](C)C1 < C=C[C@H]1N(C)[Si@H]1C
0, 83, 113, 191